[3,3] sigmatropic shift, calculated barrier and reaction energy (gas phase, electronic energies; ±0.7 kcal/mol)

(barrier, reaction energy; kcal/mol)
C#CCC/N=C(\C)OC>>C=C=CC(C)(N=C)OC  42  14
C#CC(N)(CC(=C)O)SS>>C=C(O)CC=C=C(N)SS  35  -2
CO/C(CCO)=N\COc1ccccc1>>C=N[C@@](CCO)(OC)[C@H]1C=CC=CC1=O  49  23
C=C(C)OC(Cl)C(=C)CC>>CC/C(=C\Cl)CCC(C)=O  32  -19
C#CCC/N=C(\CO)OC>>C=C=CC(CO)(N=C)OC  40  11
C#CCC/N=C(/CSC)OC>>C=C=CC(CSC)(N=C)OC  43  10